Loss of water, calculated (gas phase, electronic energies; products apart; closed-shell steps only)

barrier, reaction energy in kJ/mol
- OC#CPO → O.O=C=C=P: 138 ± 2, 47 ± 1
- C[C@H]1NCC[C@H](O)N1 → CC1N=CCCN1.O: 218 ± 2, 53 ± 2
- CC(CS)C(O)O → C/C(=C/O)CS.O: 297 ± 2, 71 ± 2
- CCOCC(O)O → CCOCC=O.O: 199 ± 1, 54 ± 1
- C#CCC(O)(CCl)CN=O → C#C/C=C(/CCl)CN=O.O: 288 ± 3, 53 ± 3
- CN[C@H](O)[C@H](Cl)CN[SiH3] → CN/C=C(\Cl)CN[SiH3].O: 219 ± 3, 62 ± 3
- CC(O)C1(C=O)C=C1 → C=CC1(C=O)C=C1.O: 291 ± 1, 63 ± 1
- C=C=C[C@H](C)[C@](O)(CC)[SiH2]C → C=C=CC(C)/C(=C/C)[SiH2]C.O: 282 ± 3, 34 ± 3
- CCC(O)C(C)(C)O → C=C(C)C(O)CC.O: 300 ± 1, 71 ± 1
- CC(C)(/C=C\CCO)CO → C=C/C=C\C(C)(C)CO.O: 295 ± 2, 37 ± 2
- C/C(O)=C1/COC(C)N1 → C=C=C1COC(C)N1.O: 345 ± 3, 127 ± 3
- CCNOC(=O)N(C)O → C=NC(=O)ONCC.O: 284 ± 3, -70 ± 3
- CC1C=C(O)N(O)C1 → CC1C=NC(O)=C1.O: 211 ± 9, -115 ± 2
- CC(C)=CCNCO → C=NCC=C(C)C.O: 227 ± 2, 49 ± 2
- CCC(N)(O)CCBr → C/C=C(\N)CCBr.O: 232 ± 2, 61 ± 2
- C[C@H](CF)[C@@H](O)S → CC(C=S)CF.O: 156 ± 2, 57 ± 2
- C=C[C@]1(F)CC(=C)C[C@@H]1O → C=CC1(F)C=CC(=C)C1.O: 296 ± 3, 40 ± 3